Easiest reactions found, calculated (gas phase, no zero-point energy; products apart; ±0.6 kcal/mol)

reaction, barrier, reaction energy (kcal/mol)
CSNC(=S)NNC(C)=O -> CS/[NH+]=C(\S)N/N=C(/C)[O-] | 26.2 | 22.9
CSNC(=S)NNC(C)=O -> CS/N=C(\[S-])[NH2+]NC(C)=O | 49.8 | 24.0
CSNC(=S)NNC(C)=O -> CSNC(=S)N/N=C(\C)O | 52.2 | 10.6
CSNC(=S)NNC(C)=O -> CSNC(=N)SOC(C)=N | 63.5 | 18.6
CSNC(=S)NNC(C)=O -> C=C(O)NNC(=S)NSC | 75.2 | 27.3
COC(=O)NC(N)=S -> COC(=O)/N=C(\N)S | 36.5 | 15.1
COC(=O)NC(N)=S -> COC(=O)NC(=N)S | 42.1 | 17.4
COC(=O)NC(N)=S -> COC(=N)O.N=C=S | 47.0 | 39.3
COC(=O)NC(N)=S -> CO/C(O)=N\C(N)=S | 55.2 | 26.6
COC(=O)NC(N)=S -> CO/C([O-])=N/C([NH3+])=S | 57.7 | 34.8
COC(=O)NC(N)=S -> CO.NC(=S)N=C=O | 61.9 | 32.9
COC(=O)NC(N)=S -> COC(N)=O.N=C=S | 62.8 | 21.5